Loss of ethylene: 6 computed examples (electronic energies, gas phase; products apart; closed-shell steps only; from a machine-learned potential, ±2 kJ/mol)

reaction energy, barrier in kJ/mol
CCCC(=C=S)SCC | C=C.CCCC(=S)C=S | 91 | 216
CC/N=C/OC(=O)F | C=C.N=COC(=O)F | 95 | 314
C=C(N)N(CC)CBr | C/C(N)=N\CBr.C=C | 59 | 237
C=C(F)N(C)N(C)CC | C=C.C=C(F)N(C)NC | 94 | 305
CCO[C@@]1(C)CO[C@H]1C | C=C.C[C@@H]1OC[C@]1(C)O | 74 | 298
CCOC1(C)C=N1 | C=C.CC1(O)C=N1 | 73 | 291